Isomers by computed energy, kcal/mol (gas phase, no zero-point energy; best shapes found; ±0.6 kcal/mol)

isomer,energy
CC1(C)S[C@@H](N)C[Si@@H]1F,0.0
C=CS[SiH](N)C(C)(C)F,26.7
CC(C)(F)[Si@H]1C[C@H](N)S1,38.9
CC(C)(F)[SiH]([S-])CC=[NH2+],42.6